Computed reactions, easiest found (gas phase, electronic energies; products apart, ions in contact)

reaction, barrier, reaction energy (kcal/mol)
[SiH3]/C(Br)=C1/NC1Br>>[SiH3]/C(Br)=[C-]/[NH+]=C/Br,41.5 ± 0.5,26.1 ± 0.5
[SiH3]/C(Br)=C1/NC1Br>>[SiH3]C(Br)=C=NCBr,58.4 ± 0.5,-14.1 ± 0.5
[SiH3]/C(Br)=C1/NC1Br>>[SiH3][C@]1(Br)[C@@H]2[C@@H](Br)N21,65.8 ± 0.5,13.3 ± 0.5
N#C[C@]12CC[C@H](C1)P2>>C=CCCC(=P)C#N,52.7 ± 2.1,15.5 ± 0.6
N#C[C@]12CC[C@H](C1)P2>>C1=NPC2CCC=1C2,65.6 ± 0.6,34.5 ± 0.6
N#C[C@]12CC[C@H](C1)P2>>CCC1CC(C#N)=P1,88.5 ± 0.6,7.0 ± 0.6
C#CC/C=C(\[O-])F>>C#CCC#C[O-].F,28.9 ± 0.5,15.4 ± 0.5
NN[C@H]1C=C=CC2=C(Cl)N[C@@H]21>>N=C(Cl)C1=CC(NN)C=C=C1,27.6 ± 0.8,-19.8 ± 0.8
CN1CC(C)(C)C1C(=O)Cl>>CN1CC(C)(C)[C@]2(Cl)O[C@H]12,47.5 ± 0.7,6.7 ± 0.7
CN1CC(C)(C)C1C(=O)Cl>>CN1CC(C)(C)C1=C=O.Cl,47.9 ± 0.7,38.9 ± 0.7
CN1CC(C)(C)C1C(=O)Cl>>CN1CC(C)(C)C(Cl)C1=O,59.6 ± 0.7,-31.0 ± 0.7
CN1CC(C)(C)C1C(=O)Cl>>C=NCC(C)(C)/C=C(/O)Cl,66.9 ± 0.7,14.4 ± 0.7
NCC1CCN1NC=S>>NCC1CCN1/N=C/S,37.3 ± 0.6,7.5 ± 0.6
NCC1CCN1NC=S>>N=CS.NCC1=NCC1,49.4 ± 0.6,7.0 ± 0.6
NCC1CCN1NC=S>>NCCCCN1N=CS1,92.4 ± 2.1,10.9 ± 0.6
NCC1CCN1NC=S>>NC=S.NCC1=NCC1,98.3 ± 0.7,-4.0 ± 0.6